Lowest calculated barriers found (electronic energies, gas phase; relative to separate molecules; ±4 kJ/mol)

reaction, barrier, reaction energy (kJ/mol)
CCCC(C)Br.O=C=NC(=O)O>>CCCC(Br)CC(=O)N=C(O)O,205,-45
CCCC(C)Br.O=C=NC(=O)O>>CC(Br)CCCC(O)(O)N=C=O,353,+1
CCCC(C)Br.O=C=NC(=O)O>>CC[C@@H]([C@@H](C)Br)C(O)(O)N=C=O,358,+11